Lowest calculated barriers found (electronic energies, gas phase; reactants and products apart)

reaction, reaction energy, barrier (kcal/mol)
CN(C#CCCl)OC=N>>CN=C=C(CCl)NC=O  -64.4 ± 0.6  20.5 ± 0.6
CN(C#CCCl)OC=N>>CN=C=CCCl.N=C=O  -59.5 ± 0.6  29.5 ± 0.6
C=C([SiH3])C=S.O/C=C(\O)CO>>C=C([SiH3])[C@H](S)[C@@H](O)C(=O)CO  -27.1 ± 0.8  13.4 ± 0.8
C=C([SiH3])C=S.O/C=C(\O)CO>>C=C([SiH3])[C@H](S)[C@](O)(C=O)CO  -23.9 ± 0.8  19.5 ± 0.8
C=C([SiH3])C=S.O/C=C(\O)CO>>O=C(CO)[C@H](O)C[C@@H]([SiH3])C=S  -31.2 ± 0.8  22.7 ± 0.8
C=C([SiH3])C=S.O/C=C(\O)CO>>C[C@]([SiH3])(C=S)[C@H](O)/C(O)=C/O  -20.3 ± 0.8  26.1 ± 0.8
C=C[SiH3].FC1(C=S)C=C1>>F[C@]1(C=S)C[C@@H]1CC=[SiH2]  -27.2 ± 0.6  30.2 ± 0.6
CNC1(F)CC=CC1=O>>C/N=C1/CC=CC1=O.F  14.0 ± 0.6  42.8 ± 0.7
CNC1(F)CC=CC1=O>>CNC1=CC=CC1=O.F  15.5 ± 0.6  43.3 ± 0.6
CNC1(F)CC=CC1=O>>C/N=C(\F)CCC=C=O  14.7 ± 0.6  84.0 ± 2.1